Calculated barriers (gas phase, no zero-point energy; relative to separate molecules; closed-shell steps only; machine-learned potential)

{"reactant": "N=C1CC=NC1.O=C(O)C1NO1", "reactions_kcal_mol": [{"product": "OC(O)(/N=C1/CC=NC1)C1NO1", "barrier": 33.0, "error": 0.8, "type": "addition"}, {"product": "N=C1C=N[C@@H](C(O)(O)[C@@H]2NO2)C1", "barrier": 42.9, "error": 0.8, "type": "addition"}, {"product": "N=C1C=N[C@@H](C(O)(O)[C@H]2NO2)C1", "barrier": 44.7, "error": 0.8, "type": "addition"}]}


{"reactant": "C=CCCOCCS", "reactions_kcal_mol": [{"product": "C=CCCO.C=CS", "barrier": 69.5, "error": 0.6}, {"product": "C=CC=C.OCCS", "barrier": 71.8, "error": 0.6, "type": "loss of butadiene"}, {"product": "C=CCCOC=C.S", "barrier": 76.8, "error": 2.1, "type": "loss of hydrogen sulfide"}, {"product": "SCCOCC1CC1", "barrier": 77.7, "error": 2.1}, {"product": "C=CCCOC.C=S", "barrier": 82.3, "error": 0.6}, {"product": "C=CCCOC(C)S", "barrier": 85.6, "error": 0.6}, {"product": "C=CCC.O=CCS", "barrier": 89.4, "error": 0.6}, {"product": "C[C@@H]1CCO[C@@H]1CS", "barrier": 90.4, "error": 0.6}]}